Calculated reactions, lowest barriers found (electronic energies, gas phase; relative to separate molecules)

reaction, barrier, reaction energy (kcal/mol)
O=C[SiH]1NN1.[SiH3]C1NN1 >> O=C[SiH2]NN[SiH2]C1NN1  20.1 ± 0.7  -41.5 ± 0.6
C=CC(Br)N=C.O=C=C=NO >> C=CC(Br)N(CO)C(=O)C#N  9.6 ± 0.8  -97.3 ± 0.8
C=CC(Br)N=C.O=C=C=NO >> C=N[C@@H](Br)[C@H](O)CC(=O)C#N  27.4 ± 0.8  -89.2 ± 0.8
C=CC(Br)N=C.O=C=C=NO >> C=NC(Br)CCON=C=C=O  50.2 ± 0.8  -17.9 ± 0.8
C=CC(Br)N=C.O=C=C=NO >> C=N[C@@H](Br)[C@H](CO)N=C=C=O  52.1 ± 2.2  -39.4 ± 0.8
C=CC(Br)N=C.O=C=C=NO >> C=N[C@@H](Br)[C@H]1COC#CN1O  64.2 ± 0.8  42.3 ± 0.8